Calculated reactions, lowest barriers found (gas phase, no zero-point energy)

Start: C=C1C=C(Cl)C(C)(C)C1Br

| product | barrier (eV) | reaction energy (eV) | kind |
|---|---|---|---|
| CC1(C)C=C(CBr)C=C1Cl | 1.89 ± 0.09 | 0.00 ± 0.03 | [1,3] shift of a group |
| C=C(C)/C(Cl)=C\C(C)=C/Br | 3.39 ± 0.03 | +0.93 ± 0.03 |  |